Computed reactant, transition state and product (electronic energies, gas phase; machine-learned potential, ±2 kJ/mol)

CC1N=C(NP)[BH2-][OH+]1 → C/C=N/C([BH2-]O)=[NH+]\P (ring opening)

18
reactant, positions in Å
B -0.96 1.11 -0.85
C -0.64 0.35 0.52
N 0.01 -0.76 0.42
C 0.25 -1.09 -0.94
C 1.66 -1.51 -1.23
O -0.06 0.14 -1.78
N -1.03 0.79 1.75
P -0.76 -0.14 3.18
H -2.10 0.99 -1.22
H -0.50 2.21 -0.96
H -0.47 -1.82 -1.31
H 1.89 -2.40 -0.65
H 2.35 -0.72 -0.91
H 1.80 -1.73 -2.28
H 0.77 0.59 -1.95
H -1.35 1.74 1.80
H 0.46 0.43 3.63
H -1.53 0.70 4.01

18
transition state, 37 kJ/mol above the reactant
B -0.85 1.18 -0.91
C -0.52 0.43 0.50
N 0.21 -0.65 0.40
C 0.33 -1.29 -0.73
C 1.65 -1.81 -1.18
O -0.15 0.35 -1.94
N -0.92 0.87 1.70
P -0.67 0.01 3.18
H -2.05 1.09 -1.05
H -0.46 2.33 -0.86
H -0.55 -1.76 -1.17
H 1.78 -2.83 -0.81
H 2.46 -1.19 -0.79
H 1.69 -1.84 -2.27
H 0.67 0.78 -2.19
H -1.31 1.80 1.69
H 0.25 0.88 3.80
H -1.77 0.57 3.87

18
product, +18 kJ/mol relative to the reactant
B -0.75 1.55 -0.94
C -0.33 0.61 0.32
N 0.60 -0.35 0.23
C 0.53 -1.33 -0.58
C 1.69 -2.24 -0.80
O -0.65 0.75 -2.16
N -0.85 0.85 1.52
P -0.43 -0.00 2.99
H -1.89 1.90 -0.67
H 0.01 2.50 -0.88
H -0.39 -1.54 -1.12
H 1.42 -3.26 -0.56
H 2.54 -1.93 -0.19
H 1.97 -2.22 -1.85
H -0.06 1.16 -2.79
H -1.52 1.60 1.51
H -0.36 1.14 3.81
H -1.76 -0.29 3.39

Bond lengths, start to saddle to product (Å; atoms in order): C4–O6 1.52, 2.10, 2.87


[O-]/C(=C\Cl)CCCO → O=C(CCl)CCC[O-] ([1,6] hydrogen shift)

16
reactant, positions in Å
C 0.46 0.25 2.03
C -0.06 -0.72 1.19
O -1.13 -1.38 1.32
C 0.74 -0.91 -0.10
Cl -0.31 0.59 3.57
C -0.12 -0.53 -1.32
C -0.82 0.81 -1.12
O 0.06 1.85 -0.73
H 1.47 0.62 1.96
H 1.03 -1.96 -0.18
H 1.65 -0.31 -0.09
H -0.88 -1.29 -1.47
H 0.51 -0.49 -2.21
H -1.29 1.13 -2.05
H -1.60 0.68 -0.36
H 0.26 1.66 0.20

16
transition state, 61 kJ/mol above the reactant
C 0.37 0.51 1.72
C 0.03 -0.80 1.13
O -0.78 -1.61 1.55
C 0.73 -0.99 -0.20
Cl -0.50 0.88 3.24
C -0.15 -0.48 -1.35
C -0.78 0.89 -1.02
O 0.13 1.80 -0.53
H 1.44 0.58 1.92
H 0.95 -2.05 -0.33
H 1.66 -0.43 -0.21
H -0.95 -1.20 -1.55
H 0.47 -0.39 -2.25
H -1.29 1.26 -1.93
H -1.59 0.69 -0.29
H 0.21 1.32 0.74

16
product, +52 kJ/mol relative to the reactant
C 0.32 0.50 1.77
C 0.03 -0.82 1.11
O -0.68 -1.68 1.57
C 0.72 -0.96 -0.23
Cl -0.63 0.77 3.25
C -0.19 -0.49 -1.37
C -0.69 0.95 -1.10
O 0.29 1.81 -0.76
H 1.37 0.51 2.06
H 1.00 -2.01 -0.35
H 1.61 -0.33 -0.25
H -1.03 -1.18 -1.48
H 0.39 -0.50 -2.30
H -1.27 1.25 -2.00
H -1.48 0.84 -0.30
H 0.19 1.31 1.01

Bond lengths, start to saddle to product (Å; atoms in order): O8–H16 0.97, 1.36, 1.84; C1–H16 2.31, 1.28, 1.11


C[C@]12C=C(Cl)[C@H]1C2 → CC1=CC(Cl)=CC1 (ring opening)

14
reactant, positions in Å
C 0.07 1.70 0.50
C -0.16 0.30 0.03
C -0.91 -0.78 0.80
C 0.05 -1.68 0.53
Cl 0.15 -3.38 0.72
C 0.89 -0.74 -0.29
C 0.03 -0.16 -1.39
H 0.44 1.71 1.53
H -0.85 2.29 0.46
H 0.81 2.20 -0.13
H -1.91 -0.85 1.20
H 1.96 -0.61 -0.24
H -0.72 -0.80 -1.85
H 0.52 0.54 -2.05

14
transition state, 124 kJ/mol above the reactant
C -1.06 -1.37 0.57
C 0.15 -0.51 0.42
C 0.22 0.82 1.11
C 0.30 1.71 0.11
Cl 0.37 3.42 0.20
C 0.35 0.96 -1.17
C 0.94 -0.39 -0.86
H -1.99 -0.83 0.36
H -1.13 -1.73 1.60
H -1.00 -2.24 -0.09
H 0.17 1.00 2.18
H -0.42 1.10 -1.91
H 0.69 -1.15 -1.60
H 2.02 -0.36 -0.70

14
product, -190 kJ/mol relative to the reactant
C -0.46 -1.68 1.00
C -0.15 -0.37 0.36
C -0.09 0.84 0.94
C 0.24 1.83 -0.09
Cl 0.41 3.50 0.27
C 0.39 1.24 -1.29
C 0.16 -0.23 -1.11
H -1.35 -2.13 0.55
H -0.65 -1.56 2.06
H 0.36 -2.39 0.87
H -0.25 1.07 1.98
H 0.64 1.73 -2.21
H -0.67 -0.59 -1.72
H 1.03 -0.81 -1.39

Changing bonds at start, saddle and product (Å; atoms numbered as listed): C2–C6 1.52, 2.17, 2.37